Isomers, calculated energies in kJ/mol (gas phase, no zero-point energy; best shapes found; ±3 kJ/mol)

COC#COC(=O)C(S)CO  0
COC#CO/C(O)=C(\S)CO  96
C=[O+]/[C-]=C/OC(=O)C(S)CO  129

---

CC(=S)C=C=NCNCO  0
CC1(S)C=C=NCN1CO  107
CC1([S-])C=C=[NH+]CN1CO  227

---

O[C@@H]1C[C@]2(P)C[C@H]12  0
C[C@@H](O)[C@H]1C=C1P  73
CC(O)/C=C/C#[PH2]  179

---

C=C(F)C(=O)Br  0
O=C/C(F)=C/Br  42
O=C=C(F)CBr  89

---

CC(C)C(=O)C(=O)S  0
CC(C)C(=O)C(O)=S  7
CC(C)=C(O)C(=O)S  25

---

C=C(C=S)/C(=C/C)CC  0
C=C1C(CC)=C(C)C1S  15
CCC1=C(C)[C@@H]2S[C@]12C  52
C=C=C(CC)/C(C)=C/S  56
C=C=C(CC)/C(C)=C\S  56
CCC1=C(CS)C=C1C  167